Calculated start, saddle point and product (electronic energies, gas phase; ±0.7 kcal/mol)

CC[C@@H]1N[C@@H](CN)O[C@@H]1O → CC[C@@H](C=O)N[C@H](O)CN

24
reactant, positions in Å
C -2.20 0.03 1.87
C -1.62 -1.11 1.04
C -0.28 -0.75 0.44
N -0.37 0.33 -0.55
C 0.91 0.30 -1.23
C 1.97 1.18 -0.59
N 1.51 2.57 -0.61
O 1.34 -1.06 -1.17
C 0.37 -1.80 -0.45
O -0.53 -2.45 -1.30
H -1.53 0.32 2.67
H -3.15 -0.26 2.32
H -2.39 0.90 1.25
H -1.49 -2.00 1.67
H -2.31 -1.39 0.24
H 0.42 -0.52 1.25
H -0.51 1.24 -0.14
H 0.79 0.59 -2.28
H 2.09 0.87 0.45
H 2.92 1.01 -1.10
H 1.57 2.95 -1.55
H 2.08 3.15 -0.02
H 0.89 -2.59 0.10
H -1.05 -1.76 -1.72

24
transition state, 45 kcal/mol above the reactant
C -2.29 0.15 1.84
C -1.69 -1.04 1.11
C -0.34 -0.71 0.48
N -0.46 0.34 -0.53
C 0.75 0.31 -1.33
C 1.94 1.03 -0.71
N 1.58 2.43 -0.50
O 1.08 -1.07 -1.47
C 0.22 -1.90 -0.27
O -0.51 -2.53 -1.14
H -1.62 0.52 2.62
H -3.23 -0.12 2.31
H -2.49 0.97 1.16
H -1.55 -1.87 1.80
H -2.34 -1.38 0.31
H 0.37 -0.44 1.28
H -0.56 1.26 -0.12
H 0.55 0.72 -2.32
H 2.16 0.58 0.26
H 2.81 0.88 -1.35
H 1.61 2.94 -1.37
H 2.23 2.88 0.13
H 0.99 -2.47 0.27
H 0.20 -1.72 -1.89

24
product, 7 kcal/mol relative to the reactant
C -1.24 0.47 2.10
C -1.39 -0.85 1.36
C -0.31 -1.06 0.30
N -0.54 -0.21 -0.84
C 0.64 0.25 -1.56
C 1.49 1.25 -0.80
N 0.69 2.45 -0.54
O 1.46 -0.83 -1.89
C -0.27 -2.53 -0.09
O -0.25 -2.97 -1.21
H -0.31 0.48 2.66
H -2.06 0.60 2.81
H -1.24 1.32 1.43
H -1.36 -1.68 2.07
H -2.36 -0.91 0.86
H 0.67 -0.89 0.79
H -1.05 0.62 -0.56
H 0.26 0.75 -2.47
H 1.80 0.82 0.15
H 2.40 1.43 -1.38
H 0.59 2.99 -1.38
H 1.15 3.04 0.13
H -0.25 -3.22 0.78
H 0.88 -1.56 -2.15

Changing bonds at start, saddle and product (Å; atoms numbered as listed): O8-C9 1.42, 1.70, 3.02; O10-H24 0.96, 1.32, 2.04; O8-H24 2.55, 1.18, 0.97